Loss of hydrogen, calculated (gas phase, no zero-point energy; closed-shell steps only; machine-learned potential, ±0.6 kcal/mol)

(barrier; kcal/mol)
CNC(=O)N(CO)O[SiH3] → CNC(=O)N1CO[SiH2]O1.[H][H]: 42.1
CN([SiH3])C(=S)C(=O)O → CN1[SiH2]OC(=O)C1=S.[H][H]: 43.6
C[NH+]1[BH2-]C(=O)C1 → CN1BC(=O)C1.[H][H]: 52.3
CCN(C)/C(N)=C/N → CCN(C)C(=N)C=N.[H][H]: 71.0
C[SiH2]/C=C/O → C/[SiH]=C\C=O.[H][H]: 74.5
CC(C)=C(C[SiH3])C(C)C → CC1=C(C(C)C)C[SiH2]C1.[H][H]: 75.2
C[BH-]1[SH+]C1(C)C(N)=O → CB1SC1(C)C(N)=O.[H][H]: 82.7
C=NCC(CC)N(C)C → [C-]#[N+]CC(CC)N(C)C.[H][H]: 87.4
C[SiH2]/C=C/O → C[SiH2]C=C=O.[H][H]: 88.3
N=C(CCl)C(O)F → N=C(CCl)C(=O)F.[H][H]: 90.6